Calculated reactions, lowest barriers found (electronic energies, gas phase; relative to separate molecules; from a machine-learned potential, ±0.9 kcal/mol)

Reactions of CCC(Cl)C=O.Cc1cooc1=N

| product | barrier (kcal/mol) | reaction energy (kcal/mol) |
|---|---|---|
| CC/C(Cl)=C/OC1(N)OOC=C1C | 30 | 0 |
| CC[C@H](Cl)[C@H]1NC2=C(C)[C@@H](OO2)O1 | 60 | 43 |